Computed activation energies (electronic energies, gas phase; relative to separate molecules; from a machine-learned potential)

Start: CC1CC=C1Br.S=C=C1SC1=S

| product | barrier (kcal/mol) |
|---|---|
| C[C@@H]1C=C[C@]1(Br)[C@@]1(S)SC1=C=S | 32.2 ± 0.9 |
| CS[C@@]1([C@@H]2CC=C2Br)SC1=C=S | 60.2 ± 2.2 |
| CC1C[S+](C2=C([C][S-])S2)C=C1Br | 64.7 ± 2.2 |
| [S-][C]C1=C([SH+]CC2CC=C2Br)S1 | 67.0 ± 2.2 |